Computed reactions, easiest found (gas phase, electronic energies; reactants and products apart; closed-shell steps only; machine-learned potential)

reaction, barrier, reaction energy (kcal/mol)
CC/C=C/CN1NO1.O=NP1C=C1 >> CCC(/C=C/N1NO1)ONP1=CC=1  23.3 ± 2.2  -21.8 ± 2.2
CC/C=C/CN1NO1.O=NP1C=C1 >> C/C=C/[C@@H](CN1NO1)[C@@H]1CP1N=O  26.9 ± 2.2  -40.9 ± 2.2
C=CN=C=CC.OB1NC1F >> CC=C=NCCN1B(O)C1F  70.0 ± 0.8  -20.1 ± 0.8
CNC(=S)CS.N#CC=C1CC1 >> CN/C(=C\S)SC(=N)C=C1CC1  32.0 ± 0.9  +9.4 ± 0.8
CNC(=S)CS.N#CC=C1CC1 >> CNC(=S)CSC(=N)C=C1CC1  44.7 ± 0.8  -12.3 ± 0.8
CNC(=S)CS.N#CC=C1CC1 >> CNC(CS)SN=C=C=C1CC1  67.1 ± 0.8  +45.8 ± 0.8
CC(C)C(Cl)SN(N)[SiH3] >> CC(C)C(Cl)SN[SiH2]N  39.2 ± 0.7  -54.6 ± 0.6
CC(C)C(Cl)SN(N)[SiH3] >> CC(C)=CSN(N)[SiH3].Cl  44.0 ± 0.7  +15.3 ± 0.6
CC(C)C(Cl)SN(N)[SiH3] >> CC(C)C(Cl)S[SiH2]NN  45.6 ± 0.6  -29.0 ± 0.6
CC(C)C(Cl)SN(N)[SiH3] >> CC(C)C(=S)Cl.NN[SiH3]  56.1 ± 2.1  +12.8 ± 0.6
CC(C)C(Cl)SN(N)[SiH3] >> CC(C)=CCl.NN([SiH3])S  62.1 ± 0.7  +23.9 ± 0.6
BC[C@@H](Cl)N1O[C@H]1C >> BCC(Cl)NC(C)=O  40.3 ± 2.1  -68.2 ± 0.6
BC[C@@H](Cl)N1O[C@H]1C >> B/C=C/N(Cl)C(C)O  45.0 ± 0.6  -24.6 ± 0.6
BC[C@@H](Cl)N1O[C@H]1C >> BC/C(Cl)=N\C(C)O  50.5 ± 2.1  -45.7 ± 0.6
C=C=C1OC(O)=NOC1C >> C=C=C1OC(=O)NOC1C  40.3 ± 0.7  -9.4 ± 0.7
C=C=C1OC(O)=NOC1C >> C=C=C(O)C(C)ON=C=O  53.4 ± 0.7  +10.4 ± 0.7
C=C=C1OC(O)=NOC1C >> C=C=C(OC(=N)O)C(C)=O  59.9 ± 2.1  -37.4 ± 0.7
C=C=C1OC(O)=NOC1C >> C=CC(=O)C(C)ON=C=O  61.7 ± 0.7  -13.7 ± 0.7
C=C=C1OC(O)=NOC1C >> C=C1/C(=C\C)OC1(O)N=O  63.1 ± 2.1  +13.5 ± 0.8
C=C=C1OC(O)=NOC1C >> C=CO/N=C(/O)OC#CC  66.2 ± 0.7  +34.6 ± 0.7
C=C=C1OC(O)=NOC1C >> C=C=C(C=C)O/C(O)=N\O  69.7 ± 0.7  +14.7 ± 0.7
C=C=C1OC(O)=NOC1C >> C=C=C(C=C)OC(O)N=O  75.7 ± 0.7  +30.9 ± 0.8
C=N/C(C(=S)Cl)=C(O)/C=C/C >> C=N[C@@]12S[C@]1(Cl)[C@H](C)C=C2O  31.5 ± 2.1  -7.3 ± 0.8
C=N/C(C(=S)Cl)=C(O)/C=C/C >> C=NC1=C(Cl)SC(CC)C1=O  66.1 ± 0.8  -21.7 ± 0.8
C=N/C(C(=S)Cl)=C(O)/C=C/C >> C=NC1=C(Cl)SC(C)=CC1O  93.0 ± 0.9  -5.8 ± 0.8
C[C@@]1(F)CC[C@@H]2B[C@@H]21 >> CC1=CC(BF)CC1  1.0 ± 0.6  -61.8 ± 0.6
C[C@@]1(F)CC[C@@H]2B[C@@H]21 >> B[C@H]1C=CC[C@@]1(C)F  9.8 ± 0.6  -11.6 ± 0.6
C[C@@]1(F)CC[C@@H]2B[C@@H]21 >> CC1(F)C=CBCC1  40.0 ± 0.6  -28.4 ± 0.6
C[C@@]1(F)CC[C@@H]2B[C@@H]21 >> BC1=CC(C)(F)CC1  44.8 ± 0.6  -16.1 ± 0.6
C[C@@]1(F)CC[C@@H]2B[C@@H]21 >> BC1=CCCC1(C)F  47.0 ± 0.6  -17.7 ± 0.6